Computed reactions, easiest found (gas phase, no zero-point energy; products apart; closed-shell steps only; from a machine-learned potential)

reaction, reaction energy, barrier (kcal/mol)
COC(N)(O)/C=C/O >> CO.NC(=O)/C=C/O  -4.5 ± 0.6  33.6 ± 0.6
COC(N)(O)/C=C/O >> COC(=O)/C=C/O.N  -9.2 ± 0.6  37.6 ± 0.6
COC(N)(O)/C=C/O >> COC(=N)/C=C/O.O  3.1 ± 0.6  48.2 ± 0.6
COC(N)(O)/C=C/O >> CO.N=C(O)/C=C/O  6.4 ± 0.6  48.5 ± 0.6
COC(N)(O)/C=C/O >> C=O.N/C(O)=C\CO  17.4 ± 0.6  53.1 ± 0.6
COC(N)(O)/C=C/O >> C=CO.COC(N)=O  -10.3 ± 0.6  64.1 ± 0.6
C=C=N[C@]1(C)COCC[C@H]1F >> C=C1COCCC1F.CC#N  -3.8 ± 0.8  44.1 ± 0.8
C=C=N[C@]1(C)COCC[C@H]1F >> CC#N.CC1=C(F)CCOC1  -7.3 ± 0.8  45.6 ± 0.8
C=C=N[C@]1(C)COCC[C@H]1F >> CC#N.CC1=COCCC1F  -11.4 ± 0.8  74.2 ± 2.1
C[C@H]1C2=C1[C@@H](O)C(S)=C2 >> C[C@H]1C2=C[C@H](S)C(O)=C21  0.9 ± 0.6  34.5 ± 0.6
C[C@H]1C2=C1[C@@H](O)C(S)=C2 >> C[C@H]1C2=CC(S)=C(O)[C@@H]21  -25.8 ± 0.6  38.5 ± 0.6
C[C@H]1C2=C1[C@@H](O)C(S)=C2 >> C/C=C1\C=C(S)C=C1O  -64.9 ± 0.6  52.7 ± 0.7
C[C@H]1C2=C1[C@@H](O)C(S)=C2 >> C[C@H]1C2=CC(=S)[C@H](O)[C@H]21  -19.9 ± 0.7  56.2 ± 0.8
CSC(C)(SN)C(C)=C(C)C >> CS[C@]1(C)SNC(C)(C)[C@@H]1C  -19.7 ± 0.8  65.5 ± 0.8
CSC(C)(SN)C(C)=C(C)C >> C.C=C(C)/C(C)=C(/SC)SN  13.5 ± 0.8  75.4 ± 0.8
CSC(C)(SN)C(C)=C(C)C >> C.C=C(C)/C(C)=C(\SC)SN  16.0 ± 0.8  75.7 ± 0.8
CSC(C)(SN)C(C)=C(C)C >> CS[C@]1(C)SNC(C)(C)[C@H]1C  -18.4 ± 0.8  83.4 ± 0.8
C[C@]1(NO)C(=O)CC[C@H]1F >> CC1=C(O)CCC1F.N=O  36.1 ± 0.7  45.1 ± 0.7
C[C@]1(NO)C(=O)CC[C@H]1F >> C=C1C(=O)CCC1F.NO  21.5 ± 0.7  64.7 ± 2.1
C[C@]1(NO)C(=O)CC[C@H]1F >> C[C@@]1(O)N[C@H](F)CCC1=O  -40.5 ± 0.7  82.6 ± 0.7
C[C@]1(NO)C(=O)CC[C@H]1F >> CN[C@]1(O)C(=O)CC[C@H]1F  -29.6 ± 0.7  84.7 ± 0.7
C[C@]1(NO)C(=O)CC[C@H]1F >> C[C@@H](NO)[C@H](F)CC=C=O  21.5 ± 0.7  91.2 ± 0.7
CN(C)/C(N)=C/Cl >> C[NH+](C)/C([NH-])=C/Cl  35.1 ± 0.5  47.6 ± 0.5